Loss of propene, calculated barrier and reaction energy (gas phase, no zero-point energy; products apart; closed-shell steps only)

(barrier, reaction energy; kcal/mol)
CC(C)CC(=O)N=[N+]=[N-] → C/N=N\N=C=O.C=CC: 103.2 ± 0.7, 43.3 ± 0.6
CCCOC#CN=O → C=CC.O=NC#CO: 57.5 ± 0.6, 18.4 ± 0.6
COP(C)CC(C)F → C=CC.COP(C)F: 57.0 ± 0.6, -4.3 ± 0.6
C=C(C)C(C)(O)C(=C)O → C=C(O)C(C)=O.C=CC: 80.1 ± 0.4, 6.6 ± 0.4
C=C(C)C(=O)OC(C)C → C=C(C)C(=O)O.C=CC: 50.9 ± 0.4, 18.9 ± 0.4
CCC(C)(CCF)NC(C)C → C=CC.CCC(C)(N)CCF: 68.3 ± 0.8, 16.9 ± 0.8